Calculated reactions (gas phase, electronic energies; relative to separate molecules; closed-shell steps only)

C[C@](Br)(C#N)[C@@H](O)Cl
  CC(Br)(C#N)C=O.Cl   barrier 40.3 ± 0.6 kcal/mol
  CC(Br)C#N.O=CCl   barrier 88.4 ± 0.6 kcal/mol

COC(C)(S)NCCCF
  COC(C)([S-])[NH2+]CCCF   barrier 29.9 ± 0.7 kcal/mol
  CC(=S)NCCCF.CO   barrier 32.6 ± 0.7 kcal/mol
  CC(=O)NCCCF.CS   barrier 66.1 ± 0.7 kcal/mol

C#CC#CC.CC1=CON1Cl
  CC(Cl)=C=C=CC1ON=C1C   barrier 23.6 ± 0.8 kcal/mol

C=C(S)P(C)O.CS/C=C(\C)Cl
  CS[C@H](CC(=S)P(C)O)[C@H](C)Cl   barrier 26.4 ± 0.8 kcal/mol

O=NN1CCOCC1=O
  N=O.O=C1COCC=N1   barrier 55.3 ± 0.6 kcal/mol
  O=NN1CCOC=C1O   barrier 66.3 ± 0.6 kcal/mol
  C=CN(N=O)C(=O)CO   barrier 79.1 ± 0.6 kcal/mol
  C=C(O)N(CC=O)N=O   barrier 81.5 ± 0.6 kcal/mol
  O=CCOC/C=N/N=O   barrier 85.3 ± 0.7 kcal/mol
  C=COC/C(O)=N/N=O   barrier 87.2 ± 0.7 kcal/mol
  CCN(N=O)C(=O)C=O   barrier 91.8 ± 2.1 kcal/mol

CO/C=C\NO.N#C/C=N/O
  CO[C@H](CNO)[C@H](C#N)N=O   barrier 35.6 ± 0.8 kcal/mol
  CO/C=C\N(O)C(=N)/C=N/O   barrier 52.3 ± 0.8 kcal/mol

C[BH-](/[NH+]=C\C(C)CS)C(C)=S
  CB/N=C\C(C)CS.CC=S   barrier 62.4 ± 0.8 kcal/mol

C=CC[SiH3].OC1(CS)OP1
  C[C@H](C[SiH3])P1O[C@]1(O)CS   barrier 21.2 ± 0.7 kcal/mol
  OC1(CS)OP1CCC[SiH3]   barrier 33.4 ± 0.8 kcal/mol
  C[C@H](C[SiH3])O[C@]1(CS)OP1   barrier 47.8 ± 0.7 kcal/mol

CPC1=C(C)CC=CO1
  CP=C=C(C)C/C=C\O   barrier 65.0 ± 0.6 kcal/mol
  C=CC=O.CC#CPC   barrier 65.1 ± 0.6 kcal/mol
  C/P=C1\OC[C@H]2C[C@@]12C   barrier 65.4 ± 0.7 kcal/mol
  CP=C=C(C)CCC=O   barrier 69.0 ± 2.1 kcal/mol
  CPC1=C(C)[CH-]C=C[OH+]1   barrier 69.4 ± 0.6 kcal/mol
  C.C=C1CC=COC1=P   barrier 76.3 ± 2.1 kcal/mol
  C=C1CC[C@H]2O[C@@]12PC   barrier 89.7 ± 0.6 kcal/mol

COC1(N)CC(=S)O/C1=N\O
  COC1([NH3+])C=C([S-])O/C1=N\O   barrier 53.4 ± 0.8 kcal/mol
  CO.N=C1CC(=S)O/C1=N\O   barrier 56.3 ± 0.8 kcal/mol
  C=O.NC1=C(NO)OC(=S)C1   barrier 57.4 ± 0.8 kcal/mol
  COC(N)(C#[N+][O-])CC(O)=S   barrier 61.6 ± 0.8 kcal/mol
  CO.NC1=C(N=O)OC(=S)C1   barrier 65.8 ± 0.8 kcal/mol
  COC1(N)C=C(S)O/C1=N\O   barrier 65.9 ± 0.8 kcal/mol
  COC(=N)CC(=S)O/C=N\O   barrier 66.5 ± 0.8 kcal/mol

COC/[NH+]=C\Oc1ccccc1
  C[OH+]C/N=C\Oc1ccccc1   barrier 36.1 ± 0.8 kcal/mol

C=C1CCC[C@H]1[C@@H](C)N(O)S
  C=C1CCC[C@H]1[C@@H](C)N=S.O   barrier 39.8 ± 0.8 kcal/mol
  C=C1CCCC1/C(C)=N/S.O   barrier 50.5 ± 0.8 kcal/mol
  C=C1CCC[C@H]1[C@@H](C)N=O.S   barrier 53.4 ± 2.1 kcal/mol
  C=CC1CCCC1=C.ONS   barrier 72.5 ± 0.8 kcal/mol
  C=C[C@H](C(=C)C)[C@@H](C)N(O)S   barrier 85.8 ± 2.1 kcal/mol